Computed reactions, easiest found (gas phase, electronic energies; products apart; ±2 kJ/mol)

# CC1(C)OC1(C)S
* CC(=S)C(C)(C)O, barrier 145 kJ/mol, reaction energy -59 kJ/mol
* CC(=O)C(C)(C)S, barrier 184 kJ/mol, reaction energy -91 kJ/mol
* C=C(S)C(C)(C)O, barrier 234 kJ/mol, reaction energy -35 kJ/mol
* C=C(C)C(C)(O)S, barrier 249 kJ/mol, reaction energy -33 kJ/mol
* CC(=S)OC(C)C, barrier 255 kJ/mol, reaction energy -75 kJ/mol

* * *

# C/N=C1/CC[C@@H](C)[C@](F)(S)O1
* C/N=C1/CCC(C)C(=S)O1.F, barrier 164 kJ/mol, reaction energy 36 kJ/mol
* C/N=C(\O)CCC(C)C(F)=S, barrier 180 kJ/mol, reaction energy 25 kJ/mol
* CN=C=CC[C@@H](C)[C@](O)(F)S, barrier 239 kJ/mol, reaction energy 110 kJ/mol
* C[C@@H]1CCO[C@@]1(F)S.[C-]#[N+]C, barrier 420 kJ/mol, reaction energy 134 kJ/mol